Calculated reactions, lowest barriers found (gas phase, electronic energies; reactants and products apart; closed-shell steps only; machine-learned potential)

**CC1CC=N1.O=NC(=O)CS**
1. C[C@H]1C=CN1[C@@](O)(CS)N=O; energy change -9.7 ± 2.1 kcal/mol, barrier 26.7 ± 2.1 kcal/mol
2. O/C(CS)=N\OCC1CC=N1; energy change -34.1 ± 2.1 kcal/mol, barrier 38.5 ± 2.2 kcal/mol
3. C[C@H]1N=C[C@H]1/[N+]([O-])=C(\O)CS; energy change -20.6 ± 2.1 kcal/mol, barrier 44.2 ± 2.1 kcal/mol

---

**C/C(F)=C1\SC1=O**
1. C=C(F)C(S)=C=O; energy change -4.9 ± 0.5 kcal/mol, barrier 32.9 ± 0.5 kcal/mol

---

**COC(C)(CCl)CCO**
1. C=C(CCl)CCO.CO; energy change +19.8 ± 0.6 kcal/mol, barrier 68.7 ± 0.6 kcal/mol
2. C/C(=C\Cl)CCO.CO; energy change +18.0 ± 0.6 kcal/mol, barrier 69.2 ± 0.6 kcal/mol
3. C/C(=C\CO)CCl.CO; energy change +18.2 ± 0.6 kcal/mol, barrier 72.4 ± 0.6 kcal/mol
4. COC(C)(C)CC=O.Cl; energy change +6.2 ± 0.6 kcal/mol, barrier 76.8 ± 0.6 kcal/mol
5. CCl.CO/C(C)=C\CO; energy change +23.7 ± 0.6 kcal/mol, barrier 101.4 ± 0.6 kcal/mol

---

**C/C=C\C(O)C(C)(C)C**
1. C=C(C)C.CC/C=C/O; energy change +21.9 ± 0.4 kcal/mol, barrier 61.8 ± 0.4 kcal/mol
2. C=C/C=C/C(C)(C)C.O; energy change +9.7 ± 0.4 kcal/mol, barrier 64.1 ± 0.4 kcal/mol
3. CC[C@H]1O[C@@H]1C(C)(C)C; energy change +7.8 ± 0.4 kcal/mol, barrier 71.3 ± 0.4 kcal/mol
4. CC=C=CC(C)(C)C.O; energy change +22.5 ± 0.4 kcal/mol, barrier 79.0 ± 0.4 kcal/mol
5. CC(O)/C=C\C(C)(C)C; energy change +4.2 ± 0.4 kcal/mol, barrier 80.0 ± 0.4 kcal/mol
6. C/C=C\C=O.CC(C)C; energy change +12.7 ± 0.4 kcal/mol, barrier 89.9 ± 0.4 kcal/mol